Partners for OCF: lowest computed barriers found (gas phase, no zero-point energy; reactants and products apart; closed-shell steps only; machine-learned potential)

- hydroxyborane → [OH2+][BH2-]OCF (barrier 10 ± 1 kcal/mol, reaction energy -11 ± 1 kcal/mol)
- acetic acid → CC(O)(O)OCF (barrier 35 ± 1 kcal/mol, reaction energy -1 ± 1 kcal/mol)
- silane → FCO[SiH3].[H][H] (barrier 38 ± 1 kcal/mol, reaction energy -18 ± 1 kcal/mol)
- isoprene → C=C(C)C(C)OCF (barrier 45 ± 1 kcal/mol, reaction energy -17 ± 1 kcal/mol)
- 1,3-butadiene → C=CC(C)OCF (barrier 46 ± 1 kcal/mol, reaction energy -18 ± 1 kcal/mol)
- hydroxylamine → NOCF.O (barrier 64 ± 2 kcal/mol, reaction energy -8 ± 1 kcal/mol)